[1,4] hydrogen shift, calculated barrier and reaction energy (gas phase, electronic energies; closed-shell steps only)

barrier, reaction energy in kJ/mol
CC/C(C)=C(/C#CO)SS>>CCC(C)C(C#CO)=S=S  224 ± 9  -1 ± 3
CCC1=C=C(NN)CCC1>>CCC1=C[C-]([NH+]=N)CCC1  68 ± 3  -112 ± 3
C=C(N)/C(NC)=C(\Cl)C(C)C>>C=[NH+][C-](C(=C)N)C(Cl)C(C)C  329 ± 3  +92 ± 3
CN1CNCC12C=C2S>>C[NH+]1CNCC12C=C2[S-]  76 ± 3  +21 ± 3
C=NCC#COCC>>C=NC/C=[C-]/[O+]=C\C  284 ± 2  +156 ± 2
CC(C)N(S)C#CF>>CC(C)[N+]([S-])=C=CF  127 ± 3  -54 ± 2
COC1=C(C)/C(=C(\C)OP)S1>>COC1=C(C)C(/C(C)=[O+]\[PH-])S1  176 ± 3  +105 ± 3
C=C[C@H](Br)C1=N[C@]1(N)C[SiH3]>>C=C/C(Br)=C1/[N-]C1([NH3+])C[SiH3]  214 ± 3  +131 ± 3
CC/C(N)=C1/SNC1(C)CC>>CCC(=N)[C-]1[SH+]NC1(C)CC  212 ± 3  +193 ± 3
O=C(NF)C1CCC=N1>>[O-]/C(=N\F)C1CCC=[NH+]1  118 ± 3  +107 ± 3